Calculated reaction energies (electronic energies, gas phase; products apart; machine-learned potential, ±0.6 kcal/mol)

Reactions of NC1=CCC(=O)OC(=S)O1
  N=C=CCC(=O)OC(=O)S   ΔE 3 kcal/mol
  C=CC(N)=O.O=C=S.[C-]#[O+]   ΔE -20 kcal/mol
  N/C(=C/C=C=O)OC(=O)S   ΔE 5 kcal/mol
  N=C=CCC(=O)OC(O)=S   ΔE 9 kcal/mol
  NC(=O)/C=C\C(=O)OC=S   ΔE -11 kcal/mol
  N=C1OC(=S)O[C@]2(O)C[C@H]12   ΔE 18 kcal/mol
Reactions of C/C=C(/C)C(C)(N)S
  C/C=C(/C)C(C)([NH3+])[S-]   ΔE 21 kcal/mol
  C/C=C(/C)C(C)=N.S   ΔE 10 kcal/mol
  CC[C@]1(C)S[C@@]1(C)N   ΔE -10 kcal/mol
  C/C=C/C.CC(N)=S   ΔE 1 kcal/mol
  C=C(S)/C(C)=C\C.N   ΔE 12 kcal/mol
  C.C=C/C(C)=C(/N)S   ΔE 11 kcal/mol
Reactions of COCO[C@H](O)[C@@H](C)S
  CC(S)C=O.COCO   ΔE 12 kcal/mol
  COCO/C=C(/C)S.O   ΔE 18 kcal/mol
  C=CC(O)OCOC.S   ΔE 22 kcal/mol
  COCO[C@@H](S)[C@H](C)O   ΔE 5 kcal/mol
  C/C=C(\O)OCOC.S   ΔE 23 kcal/mol
  CO[C@@H](OCO)[C@@H](C)S   ΔE 0 kcal/mol
  CCS.COCOC=O   ΔE 4 kcal/mol
  COCOC(O)CCS   ΔE 3 kcal/mol